Calculated reactions (electronic energies, gas phase; reactants and products apart; from a machine-learned potential, ±0.7 kcal/mol)

reactant: C1N2OC12N=[C:2]=[O:1].Cl[C@@]12C[C@@]1([PH2:3])C2
product: Cl[C@@]12C[C@]1([PH:3][O:1]/[CH:2]=N/[C@@]13CN1O3)C2
bonds: broken P3–H4; formed O1–P3, C2–H4
barrier: 50.7 kcal/mol
reaction energy: -8.3 kcal/mol


reactant: COC(=O)[CH:2](N=[CH2:1])[NH:3][CH3:4]
product: COC(=O)/[CH:2]=N/[CH3:1].[NH:3]=[CH2:4]
bonds: broken C2–N3, C4–H5; formed C1–H5
barrier: 41.5 kcal/mol
reaction energy: 17.6 kcal/mol

reactant: CN[CH:2](N=[CH2:1])[C:3](OC)=[O:4]
product: CN[C:2]1=N[CH2:1][O:4][CH:3]1OC
bonds: broken C2–H5; formed C1–O4, C3–H5
barrier: 58.1 kcal/mol
reaction energy: -3.4 kcal/mol

reactant: C=N[CH:1](NC)[C:2](=O)[O:3]C
product: C=N[C:1](NC)=[C:2]=O.C[OH:3]
bonds: broken C1–H4, C2–O3; formed O3–H4
barrier: 85.2 kcal/mol
reaction energy: 42.9 kcal/mol


reactant: N=[C:1]1CN[N:2]1S.NC(F)C[SH:3]
product: N=[C:1](CN[NH:2]S)[S:3]CC(N)F
bonds: broken C1–N2, S3–H4; formed C1–S3, N2–H4
barrier: 32.0 kcal/mol
reaction energy: -21.7 kcal/mol

reactant: FC(CS)[NH2:3].N=[C:1]1CN[N:2]1S
product: N=[C:1](CN[NH:2]S)[NH:3]C(F)CS
bonds: broken C1–N2, N3–H4; formed C1–N3, N2–H4
barrier: 47.8 kcal/mol
reaction energy: -22.1 kcal/mol